Lowest calculated barriers found (electronic energies, gas phase; relative to separate molecules; products apart, ions in contact; closed-shell steps only; machine-learned potential)

reaction, reaction energy, barrier (eV)
C=C1C2=NC[C@H]1[C@@H](C)CC2 >> CC1=C2CC[C@H](C)[C@@H]1C=N2  0.39 ± 0.03  3.20 ± 0.09
C=CC([O-])O >> C=CC=O.[OH-]  0.48 ± 0.01  0.76 ± 0.01
C=CC([O-])O >> [CH2-]C(O)C=O  0.76 ± 0.01  1.16 ± 0.01
C=CC([O-])O >> C=C.O=C[O-]  -0.96 ± 0.01  1.46 ± 0.01
C=CC([O-])O >> C=CC(=O)[O-].[H][H]  -0.64 ± 0.01  1.62 ± 0.01
C=CC([O-])O >> C=[C-]C(O)O  1.05 ± 0.01  1.87 ± 0.01
C[C@]1(O)C[C@H]1NN >> CC(C)(O)/C=N/N  -0.93 ± 0.02  2.34 ± 0.02
C[C@]1(O)C[C@H]1NN >> C[C-]([OH2+])C/C=N/N  2.65 ± 0.02  2.80 ± 0.02
C/C(Br)=C\N >> CC(Br)C=N  -0.11 ± 0.02  2.85 ± 0.02
CO/N=C(/C(C)=O)C(C)N >> C=O.CC(=O)C(=N)C(C)N  -0.59 ± 0.03  2.55 ± 0.09
C#CCF.CNC1CP1C >> C[NH+](/C=[C-]/CF)C1CP1C  0.83 ± 0.03  1.23 ± 0.03
CCNC(=S)C(=O)F >> CC/N=C(/S)C(=O)F  0.71 ± 0.02  1.88 ± 0.02
CCNC(=S)C(=O)F >> CC/N=C1\SC1(O)F  1.75 ± 0.02  2.18 ± 0.02
CCNC(=S)C(=O)F >> CCN1C(=S)C1(O)F  1.95 ± 0.02  2.59 ± 0.02
CCNC(=S)C(=O)F >> C=C.N=C(S)C(=O)F  1.56 ± 0.02  2.71 ± 0.02
CCNC(=S)C(=O)F >> CC/N=C(\S)C(=O)F  0.48 ± 0.02  3.37 ± 0.02
CCNC(=S)C(=O)F >> C=C.NC(=S)C(=O)F  1.06 ± 0.02  3.69 ± 0.02
CCNC(=S)C(=O)F >> OC1(F)CCNC1=S  -0.18 ± 0.02  3.81 ± 0.03
CNC(F)=C=CCCl >> C/N=C(F)/C=C\CCl  -1.13 ± 0.02  1.96 ± 0.02
CNC(F)=C=CCCl >> CN=C=C=CCCl.F  0.66 ± 0.03  2.19 ± 0.02
CNC(F)=C=CCCl >> C=C/C(Cl)=C(\F)NC  -0.84 ± 0.02  2.30 ± 0.09
CNC(F)=C=CCCl >> CNC#C/C=C\Cl.F  0.54 ± 0.02  2.50 ± 0.02
CNC(F)=C=CCCl >> CN/C(F)=C1/CC1Cl  0.04 ± 0.02  2.64 ± 0.02
CNC(F)=C=CCCl >> C#C/C(F)=N/C.CCl  0.69 ± 0.02  3.24 ± 0.03